Isomers, calculated energies in kcal/mol (electronic energies, gas phase; best shapes found; from a machine-learned potential, ±0.7 kcal/mol)

isomer,energy
C/C=N/C#CCC(C)C=N,0.0
C/C=N/C#CC/C=C(\C)N,0.9
C/C=N/C#C/C=C/C(C)N,1.8
C/C=N/C#CC[C@@H]1C[C@H]1N,12.3
C/C=N\[C][C@@]12C[C@@H](N)[C@@H]1C2,26.7

isomer,energy
CC(=N)CCC(C)CN,0.0
CC(CN)C/C=C/CN,11.3
CC(CN)C/C=C\CN,12.4
C[C@@H](CN)CC[C@H]1CN1,21.6
[CH2-]/[NH+]=C/CCC(C)CN,46.4